Lowest calculated barriers found (gas phase, no zero-point energy; products apart)

reaction, barrier, reaction energy (kJ/mol)
C/C=N/C(Cl)=C(/C)N(C)S>>CC1=C(Cl)NC(C)SN1C  127 ± 3  -65 ± 3
C/C=N/C(Cl)=C(/C)N(C)S>>C/N=C(C)/C(Cl)=N\C(C)S  132 ± 3  -52 ± 3
C/C=N/C(Cl)=C(/C)N(C)S>>C/N=C(C)\C(Cl)=N/C(C)S  203 ± 9  -55 ± 3
C/C=N/C(Cl)=C(/C)N(C)S>>C[C@@H]1N=C(Cl)[C@@H](C)N(C)S1  213 ± 4  -73 ± 3
C/C=N/C(Cl)=C(/C)N(C)S>>C=CN/C(Cl)=C(/C)N(C)S  300 ± 3  +28 ± 3
C/C=N/C(Cl)=C(/C)N(C)S>>C=CN=C=C(C)N(C)S.Cl  302 ± 3  +133 ± 3
C=CC1=NCN=CS1>>C#N.C=CC(=S)N=C  167 ± 2  +116 ± 2
C=CC1=NCN=CS1>>C=CC#N.C=NC=S  175 ± 2  +122 ± 2
C=CC1=NCN=CS1>>C=C=C1NCN=CS1  295 ± 2  +113 ± 2
C=CC1=NCN=CS1>>C/C=C1\N=CN=CS1  323 ± 3  -9 ± 2
C=CC1=NCN=CS1>>C/C=C1/N=CN=CS1  363 ± 2  -9 ± 2
CSCCC(C)(C)C(O)=S>>CSCCC(C)(C)C(=O)S  119 ± 3  -11 ± 3
CSCCC(C)(C)C(O)=S>>C.CSCCC1(C)SC1=O  312 ± 3  +97 ± 3
CSCCC(C)(C)C(O)=S>>C=CC(C)(C)C(O)=S.CS  321 ± 3  +103 ± 3
CSCCC(C)(C)C(O)=S>>CSCCC(C)C.O=C=S  337 ± 3  -31 ± 3